Calculated barriers (electronic energies, gas phase; ±1.4 kJ/mol)

reactant: CC(=O)C[C@@:1]12[CH2:2][C@@H:3]1[CH2:4]2
product: CC(=O)C[C:1]([CH:3]=[CH2:2])=[CH2:4]
bonds: broken C1–C2, C3–C4
barrier: 186 kJ/mol

reactant: C(C([CH3:1])=[O:2])[C@@]12C[C@@H]1C2
product: C(C(=[CH2:1])[OH:2])[C@@]12C[C@@H]1C2
bonds: broken C1–H3; formed O2–H3
barrier: 290 kJ/mol

reactant: CC(=O)[CH2:1][C@:2]12C[C@H:3]1[CH2:4]2
product: CC(=O)/[CH:1]=[CH:2]/C[CH:3]=[CH2:4]
bonds: broken C1–H5, C2–C3, C2–C4; formed C2–H5
barrier: 347 kJ/mol